Reactions found by calculation (gas phase, no zero-point energy; relative to separate molecules; closed-shell steps only; from a machine-learned potential)

C/[CH:2]=[CH:1]\B(O)O.N[OH:3]>>C[CH:2]([CH2:1]B(O)O)[O:3]N
broken O3-H4; formed C1-H4, C2-O3
ΔE -21.5 ± 0.6 kcal/mol, activation energy 46.7 ± 0.6 kcal/mol

C/[CH:2]=[CH:1]\B(O)O.N[OH:3]>>C[CH2:2][CH:1](B(O)O)[O:3]N
broken O3-H4; formed C1-O3, C2-H4
ΔE -14.4 ± 0.6 kcal/mol, activation energy 49.5 ± 0.6 kcal/mol

C/[CH:1]=[CH:2]/C.CC(=[O:3])[OH:4]>>CC([O:3][CH:1](C)[CH2:2]C)=[O:4]
broken O4-H5; formed C1-O3, C2-H5
ΔE -16.7 ± 0.3 kcal/mol, activation energy 34.7 ± 0.3 kcal/mol

C/[CH:1]=C/[CH3:2].C[C:3](O)=[O:4]>>C[CH:1](C=[CH2:2])[C:3](C)(O)[OH:4]
broken C2-H5; formed C1-C3, H5-O4
ΔE 2.0 ± 0.3 kcal/mol, activation energy 44.2 ± 0.3 kcal/mol

C[C:2](N)=[CH2:1].[O+](=[O:3])[O-:4]>>C[C:2]1(N)[CH2:1][O:3]O[O:4]1
formed C1-O3, C2-O4
ΔE -59.0 ± 0.6 kcal/mol, activation energy -1.2 ± 0.5 kcal/mol

CC(=[CH2:1])[NH2:2].[O+](=[O:3])[O-:4]>>CC([CH2:1][O:4]O[OH:3])=[NH:2]
broken N2-H5; formed C1-O4, H5-O3
ΔE -46.9 ± 0.6 kcal/mol, activation energy -1.2 ± 0.7 kcal/mol